Calculated reactions, lowest barriers found (electronic energies, gas phase; products apart; closed-shell steps only; ±0.4 kcal/mol)

reaction, reaction energy, barrier (kcal/mol)
NC/C=C/NO>>NCC/C=N/O  -13.3  55.4
NC/C=C/NO>>C=C/C=N\O.N  -1.4  67.2
NC/C=C/NO>>NCCC1NO1  3.9  69.9